Isomers by computed energy, kJ/mol (gas phase, no zero-point energy; best shapes found; ±3 kJ/mol)

C/N=C1/CCCC[Si]1(N)Cl < CN[C@]12CCCC[Si@@]1(Cl)N2 < C=N/C(CCCC)=[Si](\N)Cl ≈ CCCC/C(=N/C)[Si](=N)Cl
0, 134, 196, 196